Computed reactions and their energies (electronic energies, gas phase; relative to separate molecules; products apart, ions in contact; closed-shell steps only; from a machine-learned potential)

reactant: CO/N=C(\F)[CH:2](N=[CH2:1])[Br:3]
product: CO/N=C(F)/[CH:2]=N\[CH:1].[BrH:3]
bonds: broken C1–H4, C2–Br3; formed Br3–H4
reaction energy: 177 ± 3 kJ/mol

reactant: CO/[N:4]=C(\F)[CH:3](Br)[N:2]=[CH2:1]
product: CO[NH:4]/C(F)=[CH:3]/Br.[CH:1]#[N:2]
bonds: broken C1–H5, N2–C3; formed N4–H5
reaction energy: 77 ± 3 kJ/mol

reactant: CO/[N:4]=[C:3](\F)[CH:2](Br)N=[CH2:1]
product: CO[N:4]1[CH2:1]N=[C:2](Br)[CH:3]1F
bonds: broken C2–H5; formed C1–N4, C3–H5
reaction energy: -25 ± 3 kJ/mol

reactant: C=N[CH:1](Br)/[C:2](=N/OC)[F:3]
product: C=N[C:1](Br)=[C:2]=NOC.[FH:3]
bonds: broken C1–H4, C2–F3; formed F3–H4
reaction energy: 128 ± 3 kJ/mol

reactant: CO/N=[C:3](\F)[CH:2](Br)N=[CH2:1]
product: CO/N=[C:3](\F)[CH2:1]/N=[CH:2]/Br
bonds: broken C2–C3; formed C1–C3
reaction energy: -4 ± 3 kJ/mol

---

reactant: C/[N:2]=[CH:1]/CCc1c[cH:3]cc[cH:4]1
product: C[N:2]1[C@H:1]2CCC3=C[C@@H:3]1C=C[C@H:4]32
bonds: formed C1–C4, N2–C3
reaction energy: 183 ± 3 kJ/mol

reactant: C/[N:2]=C/[CH2:1][CH2:3]c1cccc[cH:4]1
product: C[N:2](C=[CH2:1])[CH:4]1C=CC=CC1=[CH2:3]
bonds: broken C1–C3; formed N2–C4
reaction energy: 164 ± 3 kJ/mol

---

reactant: C1N2[C:2]1([OH:1])[S:3]2.N=C(F)[CH:4]=[O:5]
product: N=C(F)[CH:4]([S:3]N1C[C:2]1=[O:1])[OH:5]
bonds: broken O1–H6, C2–S3; formed S3–C4, H6–O5
reaction energy: -134 ± 3 kJ/mol

reactant: C1N2SC12[OH:1].O=C[C:3](F)=[NH:2]
product: O=C[C@:3](F)([O:1][C@@]12CN1S2)[NH2:2]
bonds: broken O1–H4; formed O1–C3, H4–N2
reaction energy: -59 ± 3 kJ/mol

reactant: C1N2SC12[OH:1].N=C(F)[CH:2]=[O:3]
product: N=C(F)[C@@H:2]([O:1][C@@]12CN1S2)[OH:3]
bonds: broken O1–H4; formed O1–C2, H4–O3
reaction energy: -47 ± 3 kJ/mol

---

reactant: C/[N:2]=C(\Cc1ccccc1)[CH2:1][S:3](=O)[CH3:4]
product: C[NH:2]C(Cc1ccccc1)=[CH2:1].O=[S:3]=[CH2:4]
bonds: broken C1–S3, C4–H5; formed N2–H5
reaction energy: 79 ± 4 kJ/mol

reactant: C/N=C(\Cc1ccccc1)[CH2:1]S(C)=[O:2]
product: C[N-]/C(Cc1ccccc1)=[CH:1]\[S+](C)[OH:2]
bonds: broken C1–H3; formed O2–H3
reaction energy: 96 ± 4 kJ/mol

reactant: C/N=C(\C[c:3]1cccc[cH:4]1)[CH2:1]S(C)=[O:2]
product: C[N-]C1=[CH:1][S+](C)[O:2][C:3]2(C=CC=C[CH2:4]2)C1
bonds: broken C1–H5; formed O2–C3, C4–H5
reaction energy: 214 ± 4 kJ/mol

---

reactant: COC/[O+]=C\[CH:2]=[CH:1]\CC([CH3:3])=[O:4]
product: COC/[O+]=C\[CH2:2][CH:1]1CC(=[CH2:3])[O:4]1
bonds: broken C3–H5; formed C1–O4, C2–H5
reaction energy: 125 ± 2 kJ/mol

reactant: COC/[O+]=C\C=C\[CH2:1][C:2](=O)[CH3:3]
product: COCO/C=C/C=[CH:1]\[C:2]#[O+].[CH4:3]
bonds: broken C1–H4, C2–C3; formed C3–H4
reaction energy: 43 ± 2 kJ/mol

---

reactant: CC/C(=N/[CH3:1])c1ccnc[cH:2]1
product: CC/C(N=[CH2:1])=C1\C=CN=C[CH2:2]1
bonds: broken C1–H3; formed C2–H3
reaction energy: 125 ± 3 kJ/mol

reactant: C[CH2:1]/C(c1ccncc1)=[N:2]/C
product: C/[CH:1]=C(\c1ccncc1)[NH:2]C
bonds: broken C1–H3; formed N2–H3
reaction energy: 5 ± 3 kJ/mol

reactant: C/N=[C:2](\c1ccnc[cH:4]1)[CH2:1][CH3:3]
product: CN=[C:2]=C1C=CN=C[CH2:4]1.[CH2:1]=[CH2:3]
bonds: broken C1–C2, C3–H5; formed C4–H5
reaction energy: 269 ± 3 kJ/mol